Isomers by computed energy, eV (gas phase, no zero-point energy; best shapes found; from a machine-learned potential, ±0.03 eV)

CC1=NC(C)CCC1=N < CC1=NC(C)=C(N)CC1 < CCC(C)/N=C(/C)C#N < C=CC(C)/N=C(/C)C=N < CC/C(C)=N\C(C)=C=N
0.00, 0.01, 0.28, 1.25, 1.40

---

C=CC1(NC)CCC(=C)C1 < C=C=CC/C=C(\CC)NC < C#CCC(C=C)(CC)NC
0.00, 0.98, 1.24